Calculated relative energies of isomers, kJ/mol (gas phase, no zero-point energy; best shapes found; machine-learned potential)

isomer,energy
C=CC(Cl)C(F)(F)F,0
FC(F)(F)/C=C\CCl,2 ± 2
FC(F)=CC(F)CCl,57 ± 2

isomer,energy
C[C@@H]1OC(=S)CC[C@H](C)O1,0
C[C@@H]1OC(=S)CC[C@@H](C)O1,11 ± 3
C=C(C)OC(C)OC(C)=S,44 ± 3
C=C1O[C@@H](C)O[C@@H](C)CS1,47 ± 3
C=C(C)OC(C)OC(=C)S,115 ± 3

isomer,energy
CC/C(=C\CCO)C(C)=O,0
CC[C@@H]1[C@H]2CCO[C@]1(C)O2,37 ± 2
CC[C@@]12OCC[C@@H]1O[C@H]2C,46 ± 2
CCC1=C(C)OC1CCO,91 ± 2

isomer,energy
N/C=N/N(CO)CSN,0
N=CNN(CO)CSN,14 ± 3
N/[C-]=N/[NH+](CO)CSN,178 ± 3

isomer,energy
CB(Br)NN,0
NNBCBr,138 ± 2
BrC[BH-]1N[NH2+]1,181 ± 2

isomer,energy
C=C(F)CCl,0
C=CC(F)Cl,5 ± 1
F/C=C\CCl,7 ± 1